Easiest reactions found, calculated (gas phase, no zero-point energy; reactants and products apart; ±0.6 kcal/mol)

From BO.CC(=O)CBr
- CC(CBr)OBO: barrier 12 kcal/mol, reaction energy -52 kcal/mol  (addition)
- CC1(CBr)O[BH2-][OH+]1: barrier 16 kcal/mol, reaction energy 8 kcal/mol  ([2+2] cycloaddition)
- BOC(C)(O)CBr: barrier 37 kcal/mol, reaction energy -9 kcal/mol  (addition)
- CC(=O)C(Br)BO.[H][H]: barrier 43 kcal/mol, reaction energy 0 kcal/mol
- O=C(CBr)CBO.[H][H]: barrier 44 kcal/mol, reaction energy -2 kcal/mol


From BO.Clc1ccc(CBr)cc1
- OB[C@H]1C=C(CBr)C=C[C@@H]1Cl: barrier 39 kcal/mol, reaction energy -1 kcal/mol  (addition)
- OBC1C=C(CBr)CC=C1Cl: barrier 45 kcal/mol, reaction energy -3 kcal/mol  (addition)
- OB[C@@]1(CBr)C=C[C@H](Cl)C=C1: barrier 46 kcal/mol, reaction energy 2 kcal/mol  (addition)
- OB[C@@]1(Cl)C=C[C@H](CBr)C=C1: barrier 47 kcal/mol, reaction energy 0 kcal/mol  (addition)
- OBC1C=C(Cl)CC=C1CBr: barrier 47 kcal/mol, reaction energy -3 kcal/mol  (addition)
- BrCc1ccccc1.OBCl: barrier 54 kcal/mol, reaction energy -37 kcal/mol
- BOC1(CBr)C=CC(Cl)=CC1: barrier 63 kcal/mol, reaction energy 21 kcal/mol  (addition)


From BO.C#CCBr
- OB/C=C/CBr: barrier 17 kcal/mol, reaction energy -53 kcal/mol  (addition)
- C#CC(Br)BO.[H][H]: barrier 42 kcal/mol, reaction energy -1 kcal/mol
- BOC(=C)CBr: barrier 52 kcal/mol, reaction energy -31 kcal/mol  (addition)


From BO.CC(C)(C)CBr
- CC(C)(CBr)CBO.[H][H]: barrier 47 kcal/mol, reaction energy 4 kcal/mol
- CC(C)(C)C[OH+][BH2-]Br: barrier 53 kcal/mol, reaction energy 1 kcal/mol
- CC(C)(CBr)C[BH2-][OH2+]: barrier 54 kcal/mol, reaction energy 22 kcal/mol  (addition)
- CC(C)(C)C.OBBr: barrier 57 kcal/mol, reaction energy -33 kcal/mol